Calculated relative energies of isomers, eV (gas phase, electronic energies; best shapes found; from a machine-learned potential, ±0.03 eV)

isomer,energy
CC/C=N/SCCC=O,0.00
CC/C=N\SCCC=O,0.01
CC[C@H]1O[C@H]2CCSN12,0.22
C=C[C@@H]1O[C@H](CC)N1S,1.11